Calculated relative energies of isomers, kJ/mol (gas phase, no zero-point energy; best shapes found; from a machine-learned potential, ±3 kJ/mol)

C1[SiH2]C2=C(CNC2)CS1 < CC1([SiH3])CNC=C1C=S < C=C1CNCC1([SiH3])C=S < C=C(C)C([SiH3])(C=N)C=S < C=NC/C(C)=C(\[SiH3])C=S < C=NC/C(C)=C(/[SiH3])C=S < C[C@@]12CN1C[C@]2([SiH3])C=S < C[C@@]12CN1C[C@@]2([SiH3])C=S
0, 51, 113, 141, 152, 154, 221, 228

C=C(c1ccccc1)C(C)CF < C=CC(CCF)c1ccccc1 < FC[C@@H]1CC[C@H]1c1ccccc1 < F/C=C/CC/C=C1\C=CC=CC1
0, 11, 15, 143

C=C1C=CCCC1=S < C[C@@]12C(=S)C[C@H]3[C@@H]1[C@H]32 < CC1=C=CCCC1=S < CC1=C=CCC=C1S < CC1=C2C=CCC12S
0, 113, 163, 193, 238

CC1C[SiH2]C=C=C1F < C=C(C)C(F)=C=C[SiH3] < C#C/C(F)=C(/C)C[SiH3] < C=C=C(F)/C(C)=C/[SiH3] < C=C=C(F)/C(C)=C\[SiH3] < C=C=C(F)C1(C)C[SiH2]1
0, 22, 24, 29, 30, 77